Calculated relative energies of isomers, kJ/mol (gas phase, electronic energies; best shapes found; ±3 kJ/mol)

isomer,energy
N/C=C/C1=[O+][B-]12CC2O,0
C=C(O)BC(O)=C=CN,1
C=[B-](C=[OH+])C(O)=C=CN,69
NC=C=C(O)B1CC1O,111

---

isomer,energy
C[C@@]1(OCCl)OCC[C@H]1N,0
C=C[C@@H](N)[C@@](C)(O)OCCl,43
CCOC(C)(C=N)OCCl,68